Calculated reaction energies (gas phase, no zero-point energy; reactants and products apart; closed-shell steps only; from a machine-learned potential)

# C=C/C=C(/C)O.[SiH3]NC1CO1
  C[C@H](O)/C=C\C[SiH2]N[C@@H]1CO1   energy change -23.6 ± 0.8 kcal/mol
  C/C=C\[C@](C)(O)[SiH2]N[C@@H]1CO1   energy change -18.2 ± 0.8 kcal/mol
  C/C(O)=C/[C@H](C)[SiH2]N[C@H]1CO1   energy change -30.5 ± 0.8 kcal/mol
  C[C@H](O)/C=C/C[SiH2]N[C@H]1CO1   energy change -25.4 ± 0.8 kcal/mol
  C=C[C@H]([C@H](C)O)N([SiH3])[C@H]1CO1   energy change -7.7 ± 0.8 kcal/mol


# C=C=C1CSC(C)(O)C1
  C=C=C(CS)CC(C)=O   energy change 5.7 ± 0.6 kcal/mol
  C=CC(=C)CSC(C)=O   energy change -13.9 ± 0.6 kcal/mol
  C=C=C(CS)CC(=C)O   energy change 17.2 ± 0.6 kcal/mol
  C=C(O)C(=C)CC(C)=S   energy change -1.3 ± 0.6 kcal/mol
  C=C=C(/C=C(/C)O)CS   energy change 15.3 ± 0.7 kcal/mol
  C=C=C1CSC(=C)C1.O   energy change 16.1 ± 0.6 kcal/mol
  C.C=C=C1CSC(=O)C1   energy change 3.3 ± 0.6 kcal/mol
  C=C=C(C)CSC(C)=O   energy change -1.8 ± 0.6 kcal/mol


# CSC(N)=C=CCCl
  C=C/C(Cl)=C(/N)SC   energy change -19.2 ± 0.6 kcal/mol
  C=S.NC#CCCCl   energy change 30.0 ± 0.6 kcal/mol
  CSC(=N)/C=C\CCl   energy change -18.8 ± 0.6 kcal/mol
  C[SH+]C([NH-])=C=CCCl   energy change 54.8 ± 0.6 kcal/mol
  CS.N=C=C=CCCl   energy change 29.5 ± 0.6 kcal/mol
  C.NC(=S)C#CCCl   energy change 5.0 ± 0.6 kcal/mol


# C[C@H](C[C@H](O)CO)NN
  CC(/C=C\CO)NN.O   energy change 14.7 ± 0.6 kcal/mol
  CC(=N)CC(O)CO.N   energy change -14.3 ± 0.6 kcal/mol
  CC(C/C=C/O)NN.O   energy change 14.0 ± 0.6 kcal/mol
  CC(CC=O)NN.CO   energy change 19.6 ± 0.6 kcal/mol
  CC=N.NCC(O)CO   energy change -2.8 ± 0.6 kcal/mol


# CC1=C=CC2COC2=C1
  C=CC=C=C(C)C=C=O   energy change -33.9 ± 0.4 kcal/mol
  CC1=C[C@H]2OC[C@@H]2C#C1   energy change 29.3 ± 0.4 kcal/mol


# CCC1(CC)NC(O)(OC)O1
  CCC(O)(CC)NC(=O)OC   energy change -29.6 ± 0.8 kcal/mol
  CCC1(CC)NC(=O)O1.CO   energy change -1.8 ± 0.8 kcal/mol